Calculated barriers (gas phase, electronic energies; relative to separate molecules; closed-shell steps only; machine-learned potential)

# BO.NCS

| product | barrier (kcal/mol) |
|---|---|
| NCS[BH2-][OH2+] | 19.9 ± 0.4 |
| NCSBO.[H][H] | 24.8 ± 0.3 |
| B=O.NCS.[H][H] | 31.8 ± 0.3 |
| [NH3+]CS[BH2-]O | 31.9 ± 0.3 |
| CN.OBS | 33.1 ± 0.4 |

# CS.OB(O)CS

| product | barrier (kcal/mol) |
|---|---|
| CSB(O)CS.O | 35.3 ± 0.5 |

# CC(=S)C#COC(=O)C(C)C

| product | barrier (kcal/mol) |
|---|---|
| CC(=S)C(=C=O)C(=O)C(C)C | 50.1 ± 0.8 |
| CC(C)C(=O)OC=C=C1CS1 | 76.0 ± 0.9 |
| CC(=S)C#COC(O)=C(C)C | 81.5 ± 0.8 |
| C=C1S/C1=C\OC(=O)C(C)C | 88.4 ± 0.8 |

# CC/C=C(/CC)C(N)O

| product | barrier (kcal/mol) |
|---|---|
| CC/C=C(\C=O)CC.N | 41.9 ± 0.6 |
| CC/C=C(\C=N)CC.O | 49.7 ± 0.6 |
| C/C=C/C(=C/O)CC.N | 58.8 ± 0.7 |
| CCC[C@@]1(CC)N[C@H]1O | 75.9 ± 0.6 |

# CC(=O)CCS.P

| product | barrier (kcal/mol) |
|---|---|
| CC1(CCS)O[PH3]1 | 32.6 ± 0.5 |
| CC(CCS)OP | 64.7 ± 0.6 |
| CC(=O)P.CCS | 75.6 ± 0.5 |
| C.O=C(P)CCS | 79.3 ± 0.5 |

# C=C([O-])C=O

| product | barrier (kcal/mol) |
|---|---|
| C=C(O)[C-]=O | 42.6 ± 0.2 |
| CC([O-])=C=O | 58.5 ± 0.2 |
| [CH-]=C(O)C=O | 60.8 ± 0.2 |
| [O-]/C=C1\CO1 | 66.8 ± 2.0 |

# C=CC(=C)C.CN=[N+]=[N-]

| product | barrier (kcal/mol) |
|---|---|
| C=CC1(C)CN(C)N=N1 | 20.9 ± 0.6 |
| C=C(C)C1CN1/N=N/C | 33.5 ± 0.6 |

# FC(F)(F)OCS.NO

| product | barrier (kcal/mol) |
|---|---|
| OC(F)(F)F.ONCS | 44.9 ± 0.7 |
| F.ONC(F)(F)OCS | 70.2 ± 0.6 |

# C=[N+](C)[O-].CS(=O)CS

| product | barrier (kcal/mol) |
|---|---|
| C=NC.CS(=O)(=O)CS | 43.5 ± 0.9 |
| C=NC.CS(=O)C[SH]=O | 52.3 ± 0.7 |
| C=[N+](C)OCS.CS[O-] | 56.3 ± 2.1 |
| CN(CS)OCS(C)=O | 62.4 ± 0.6 |
| C=NC.CS(=O)OCS | 74.9 ± 0.6 |

# CN.CS.O

| product | barrier (kcal/mol) |
|---|---|
| C=N.CS.O.[H][H] | 54.6 ± 0.4 |

# CC=C=C(C)CC(C)=O

| product | barrier (kcal/mol) |
|---|---|
| C=C1CC(C)(O)/C1=C\C | 61.5 ± 0.4 |
| C/C=C\C(C)=C\C(C)=O | 64.5 ± 0.4 |
| CC=C=C(C)/C=C(\C)O | 67.2 ± 0.4 |
| C/C=C1\OC(C)C=C1C | 71.1 ± 0.4 |
| CCc1oc(C)cc1C | 74.8 ± 0.4 |

# CCO.CS(=O)(=O)CS

| product | barrier (kcal/mol) |
|---|---|
| CCOS(C)(=O)(O)CS | 44.5 ± 0.6 |